Ring opening, calculated (electronic energies, gas phase; closed-shell steps only)

reaction energy, barrier in kJ/mol
- C/C=N/SN1CO1 → C/C=N/[S+]=N\C[O-]: 64 ± 9, 72 ± 9
- NC1CN2SN12 → NC1CN=S=N1: -175 ± 2, 90 ± 9
- C[C@@]12CS[C@@H]1ON2 → CC1(N[O-])C=[S+]C1: 93 ± 2, 169 ± 9
- N=NC1=CCO1 → C=CC(=O)N=N: -120 ± 2, 110 ± 2
- F[C@@H](C=S)[C@@H]1CN1 → [CH2-]/[NH+]=C/C(F)C=S: 81 ± 2, 189 ± 2
- CC/C(C)=C1\NOC1N → CC/C(C)=C(/C=[NH2+])N[O-]: 112 ± 9, 137 ± 9
- [OH+]=C1CC[C@@H](F)[C@@]12[BH2-]S2 → BSC1=C(O)CCC1F: -26 ± 3, 43 ± 3
- CNC1=CC1/N=N/C(=N)F → CN[C]/C=C\N=N\C(=N)F: -2 ± 3, 86 ± 3
- CCC(=O)C1=C(C)N1N → CCC([O-])=C=C(C)N=[NH2+]: 14 ± 3, 33 ± 3
- OCC1=NOO1 → O=NC(=O)CO: -201 ± 9, 69 ± 9
- C/N=C/C1SCN1F → C/N=C/C=[N+](\F)C[S-]: 129 ± 2, 172 ± 9
- CNNC1CC(F)=C1C → C=C(F)/C(C)=C\NNC: -46 ± 3, 142 ± 3
- C=C1COC12CC=C2C → C=C/C(C)=C1/OCC1=C: -52 ± 2, 119 ± 2
- C1=COCSN=1 → N#C/C=[O+]\C[S-]: -3 ± 9, 18 ± 9
- NC1CN2SN12 → NC1C[N+]([S-])=N1: -78 ± 2, 108 ± 9